Loss of ketene, calculated barrier and reaction energy (gas phase, no zero-point energy; products apart; closed-shell steps only)

barrier, reaction energy in kJ/mol
CC(=O)C(C)(C#N)CC=O | C=C=O.CC(=C=N)CC=O | 311 ± 3 | 228 ± 3
C=C(O)C(C)(Br)C#C/N=C\C | C/C=N\C=C=C(C)Br.C=C=O | 226 ± 3 | 65 ± 3
C=C(O)CC(=O)CC | C=C(O)CC.C=C=O | 167 ± 1 | 121 ± 1
CC(=O)O/C=C/C(C)(C)O | C=C=O.CC(C)(O)CC=O | 283 ± 2 | 111 ± 2
CC(=O)O/C=C/C(C)(C)O | C=C=O.CC(C)(O)/C=C/O | 313 ± 2 | 160 ± 2
CC(=O)N1C=COC1C=N | C=C=O.N=CC1N=CCO1 | 333 ± 3 | 134 ± 3